Loss of acetaldehyde: 6 computed examples (gas phase, no zero-point energy; products apart; closed-shell steps only; machine-learned potential)

reaction energy, barrier in kJ/mol
CCOC(N)(C=O)OC | CC=O.CO/C(N)=C/O | 72 ± 3 | 217 ± 3
CCOC(C)OC#N | CC=O.CCOC#N | 52 ± 2 | 283 ± 2
CCC(PO)C(C)=O | CC/C=[PH+]/[O-].CC=O | 164 ± 2 | 329 ± 2
C[C@@H](O)[C@H](P)[C@@](C)(Cl)Br | CC(Cl)(Br)CP.CC=O | 50 ± 3 | 364 ± 3
C[C@@H](C/N=C\CF)C[C@@H](C)O | CC(C)C/N=C\CF.CC=O | 53 ± 3 | 367 ± 3
C/C=C/[C@@H](O)C[C@@H](C)O | C/C=C/C(C)O.CC=O | 58 ± 2 | 388 ± 2